Isomers, calculated energies in kJ/mol (gas phase, no zero-point energy; best shapes found; ±2 kJ/mol)

isomer,energy
CC#C/C=C(/Br)CF,0
CC#CC/C(F)=C/Br,5
CC#C[C@@H]1[C@@H](F)[C@@H]1Br,50